Calculated relative energies of isomers, kcal/mol (gas phase, electronic energies; best shapes found; ±0.6 kcal/mol)

| isomer | energy |
|---|---|
| N=C1CC(=O)/C(=C/S)O1 | 0.0 |
| N=C1CC(=O)C(=O)CS1 | 0.6 |
| N#C/C=C(\O)C(=O)CS | 1.4 |
| N#CCC(=O)C(=O)CS | 1.5 |
| N#CCC(=O)C1(O)CS1 | 7.0 |
| N=C=CC(=O)C(=O)CS | 17.8 |
| N#C/C=C1/OC1(O)CS | 32.5 |